Lowest calculated barriers found (electronic energies, gas phase; products apart; machine-learned potential)

reaction, reaction energy, barrier (kcal/mol)
CC(=C/CF)/C(O)=C(/Br)C#N -> CC(/C=C/F)=C(\O)C(Br)C#N | 5 ± 1 | 40 ± 1
CC(=C/CF)/C(O)=C(/Br)C#N -> CC1=C(O)C(Br)=C=NC1CF | 48 ± 1 | 56 ± 2
CC(=C/CF)/C(O)=C(/Br)C#N -> C=C/C(C)=C(/O)C(F)(Br)C#N | 13 ± 1 | 69 ± 1
CC(=C/CF)/C(O)=C(/Br)C#N -> CC1=C(O)[C@@](Br)(C#N)[C@H](F)C1 | -14 ± 1 | 73 ± 1
CC(=C/CF)/C(O)=C(/Br)C#N -> C=CC(=C)/C(O)=C(/Br)C#N.F | 13 ± 1 | 76 ± 1